Loss of acetylene: 10 computed examples (electronic energies, gas phase; products apart; closed-shell steps only)

(reaction energy; eV)
C=CCC(=S)OC → C#C.C=C(S)OC: 2.37 ± 0.02
C=CCC(=S)OCc1ccncc1 → C#C.C=C(S)OCc1ccncc1: 2.36 ± 0.04
C=CC(C#N)(CCCS)OC → C#C.COC(=C=N)CCCS: 2.93 ± 0.03
C=COC(C)(OC)C(C)C → C#C.COC(C)(O)C(C)C: 1.38 ± 0.02
C#C[C@@H](C)[C@H](C)B(C)O → C#C.C=CC(C)B(C)O: 1.25 ± 0.03
C=C[C@@](C)(CCO)[C@@H](S)CC → C#C.CC[C@H](S)[C@H](C)CCO: 1.59 ± 0.03
C#C[C@@H](C)[C@H](C)B(C)O → C#C.C/C=C(\C)B(C)O: 1.07 ± 0.03
C#CC(C)(O)CCl → C#C.CC(=O)CCl: 0.64 ± 0.02
C#CC(N)=C=C=CCS → C#C.N=C=C=C=CCS: 1.37 ± 0.03
C#CC(C=C)CC → C#C.C=C=CCC: 1.61 ± 0.01